Computed reactions, easiest found (gas phase, electronic energies; reactants and products apart; closed-shell steps only)

From O=C1CN=C(O)C1=O

| product | barrier (kcal/mol) | reaction energy (kcal/mol) | kind |
|---|---|---|---|
| O=C1CNC(=O)C1=O | 43 ± 1 | -7 ± 1 | [1,3] hydrogen shift |
| C=N/C(O)=C1/OC1=O | 57 ± 1 | +48 ± 1 | [1,5] shift of a group |
| O=C1C(O)=CN=C1O | 83 ± 1 | +8 ± 1 | [1,3] hydrogen shift |
| O=C1C=NC(O)=C1O | 95 ± 2 | +11 ± 1 | [1,5] hydrogen shift |

From C=C(C)C(=C)COO

| product | barrier (kcal/mol) | reaction energy (kcal/mol) | kind |
|---|---|---|---|
| CC1=C(COO)CC1 | 44 ± 1 | +7 ± 1 | ring closure (ring of 4) |
| C=C1COOC1(C)C | 51 ± 1 | -14 ± 1 |  |

From CC(C)(C)C.CCSC(C)=O

| product | barrier (kcal/mol) | reaction energy (kcal/mol) | kind |
|---|---|---|---|
| CCSC(C)OCC(C)(C)C | 105 ± 2 | +10 ± 1 | addition |

From BN(N)/C=C\O

| product | barrier (kcal/mol) | reaction energy (kcal/mol) | kind |
|---|---|---|---|
| NN1BOC=C1.[H][H] | 46 ± 1 | -15 ± 1 | loss of hydrogen |
| BN(N)CC=O | 73 ± 1 | -2 ± 1 |  |
| N/N=C/C1[BH2-][OH+]1 | 85 ± 1 | +26 ± 1 |  |